Calculated barriers (gas phase, no zero-point energy; ±0.09 eV)

reaction, barrier (eV)
CC[C@@H](C)[C@@]1(CCl)CC1=S>>C=C1S[C@@]1(CCl)[C@H](C)CC  1.26